Loss of hydrogen sulfide, calculated (gas phase, no zero-point energy; products apart; closed-shell steps only; from a machine-learned potential)

reaction energy, barrier in kJ/mol
SC1ONC[SiH2]1 → C1=[SiH]CNO1.S: +195 ± 2, 276 ± 2
CC(C)(S)COCF → C=C(C)COCF.S: +94 ± 2, 291 ± 2
C[C@H](N)[C@]1(S)C[C@@H](Br)[C@H]1C → C[C@H]1C([C@H](C)N)=C[C@H]1Br.S: +99 ± 3, 281 ± 4
CC(C)(S)COCF → CC(C)=COCF.S: +83 ± 2, 305 ± 2
COC(N)(S)CC=N → CO/C(N)=C/C=N.S: +63 ± 2, 139 ± 2
C/N=C1/CO[C@](O)(S)[C@H](C)C1 → C/N=C1/COC(=O)C(C)C1.S: -5 ± 3, 136 ± 3
C#CCC(C)(S)CCC → C#C/C=C(\C)CCC.S: +69 ± 3, 274 ± 3
CCCN(O)S → CCCN=O.S: +53 ± 2, 223 ± 9
O=C1OCOCC1S → O=C1C=COCO1.S: +46 ± 2, 289 ± 9
C[C@H](CF)[C@@H](F)S → C/C(=C/F)CF.S: +91 ± 2, 316 ± 2
CC(N)(S)CCO → CC(=N)CCO.S: +48 ± 2, 160 ± 2
NC(CO)CSS → NC(C=S)CO.S: +101 ± 2, 290 ± 2